Isomers by computed energy, kcal/mol (electronic energies, gas phase; best shapes found; ±0.6 kcal/mol)

CC1=COCCN1N  0.0
C=COC/C(C)=N/N  4.0
C[C@]12CO[C@H]1CN2N  27.4